Computed reactant, transition state and product (gas phase, no zero-point energy; machine-learned potential, ±0.02 eV)

CC1CSC=C(N)O1 → C=CC.NC(=O)C=S (retro-[4+2] cycloaddition)

17
reactant, positions in Å
C 1.269 0.070 1.408
C -0.135 0.517 1.062
C -1.186 -0.581 1.168
S -0.798 -1.976 0.102
C -0.361 -1.029 -1.307
C -0.158 0.298 -1.313
N 0.007 1.064 -2.467
O -0.170 1.121 -0.235
H 1.600 -0.719 0.737
H 1.297 -0.311 2.428
H 1.951 0.914 1.332
H -0.433 1.333 1.720
H -1.230 -0.959 2.188
H -2.159 -0.172 0.900
H -0.310 -1.573 -2.237
H 0.722 1.768 -2.350
H 0.179 0.503 -3.285

17
transition state, 1.58 eV above the reactant
C 0.962 0.323 2.111
C -0.264 0.379 1.275
C -1.105 -0.736 1.161
S -0.326 -2.021 -0.322
C -0.367 -1.051 -1.670
C 0.316 0.195 -1.596
N 0.179 1.096 -2.633
O 0.903 0.547 -0.547
H 1.437 -0.651 1.992
H 0.704 0.455 3.164
H 1.668 1.097 1.824
H -0.616 1.342 0.939
H -1.011 -1.486 1.940
H -2.116 -0.577 0.812
H -1.117 -1.200 -2.438
H 0.849 1.845 -2.622
H -0.014 0.711 -3.541

17
product, 0.72 eV relative to the reactant
C 0.610 -0.110 2.304
C -0.676 0.228 1.625
C -1.747 -0.566 1.587
S 0.636 -2.103 -0.927
C 0.334 -0.914 -1.962
C 0.853 0.491 -1.778
N 0.466 1.338 -2.768
O 1.537 0.833 -0.838
H 0.557 -1.087 2.781
H 0.855 0.634 3.063
H 1.421 -0.114 1.576
H -0.715 1.188 1.122
H -1.741 -1.535 2.070
H -2.651 -0.271 1.073
H -0.287 -1.084 -2.841
H 0.746 2.300 -2.712
H -0.115 1.040 -3.528

Bond lengths, start to saddle to product (Å; atoms in order): C2–O8 1.43, 2.17, 3.37; C3–S4 1.80, 2.11, 3.79


C#CC=C=CC → C=CC1=CC1=C

12
reactant, positions in Å
C 1.484 0.019 0.358
C 0.380 0.351 -0.277
C -0.720 0.692 -0.891
C -2.001 1.041 -0.188
C 1.808 -1.326 0.709
C 2.113 -2.449 1.028
H 2.190 0.792 0.636
H -0.714 0.720 -1.976
H -1.880 0.976 0.890
H -2.315 2.053 -0.446
H -2.796 0.363 -0.491
H 2.371 -3.441 1.305

12
transition state, 2.25 eV above the reactant
C 0.627 -0.765 1.695
C 0.537 0.476 1.258
C 0.389 1.255 0.166
C -0.757 1.116 -0.641
C 0.419 -1.549 0.499
C -0.072 -1.516 -0.677
H 0.669 -1.152 2.698
H 1.259 1.772 -0.223
H -0.842 1.720 -1.534
H -1.694 0.842 -0.175
H -0.446 -0.299 -0.982
H -0.202 -2.226 -1.471

12
product, 0.28 eV relative to the reactant
C 1.018 -0.853 1.290
C 0.436 0.124 0.609
C 0.214 1.522 0.374
C -0.588 1.936 -0.615
C 0.148 -1.231 0.215
C -0.463 -2.125 -0.558
H 1.678 -1.143 2.087
H 0.716 2.228 1.021
H -0.757 2.987 -0.798
H -1.081 1.219 -1.256
H -1.121 -1.807 -1.351
H -0.314 -3.183 -0.405

Bond lengths, start to saddle to product (Å; atoms in order): C4–H11 1.09, 1.49, 3.85; C2–C5 2.41, 2.17, 1.44; C6–H11 5.86, 1.31, 1.08